Calculated reaction path (gas phase, no zero-point energy; ±0.7 kcal/mol)

COC1=C(CO)NCC=C1 → COC1=CCCN=C1CO ([1,5] hydrogen shift)

21
reactant, positions in Å
C 1.5 -1.1 -2.1
O 1.2 -1.4 -0.8
C 0.2 -0.7 -0.3
C 0.3 0.1 0.8
C 1.5 0.3 1.6
O 1.9 1.6 1.7
N -0.8 0.9 1.3
C -1.8 1.1 0.2
C -2.2 -0.1 -0.6
C -1.2 -0.9 -0.8
H 1.9 -0.1 -2.2
H 0.7 -1.3 -2.8
H 2.4 -1.8 -2.4
H 1.3 -0.2 2.6
H 2.3 -0.3 1.2
H 1.1 2.1 1.8
H -1.2 0.5 2.1
H -2.7 1.6 0.7
H -1.4 1.9 -0.4
H -3.2 -0.3 -0.9
H -1.3 -1.8 -1.4

21
transition state, 44 kcal/mol above the reactant
C 1.6 -1.1 -2.1
O 1.2 -1.3 -0.8
C 0.2 -0.6 -0.4
C 0.3 0.3 0.7
C 1.5 0.3 1.6
O 1.7 1.5 2.3
N -0.7 1.1 1.1
C -1.7 1.3 0.0
C -2.2 -0.1 -0.2
C -1.1 -0.9 -0.6
H 1.9 -0.1 -2.3
H 0.8 -1.3 -2.8
H 2.4 -1.8 -2.3
H 1.3 -0.5 2.4
H 2.4 0.0 1.1
H 0.8 1.9 2.4
H -1.7 0.0 1.2
H -2.5 2.0 0.4
H -1.2 1.7 -0.9
H -3.2 -0.3 -0.3
H -1.4 -1.9 -1.1

21
product, -7 kcal/mol relative to the reactant
C 1.8 -1.1 -1.7
O 1.1 -1.6 -0.6
C 0.0 -0.8 -0.2
C 0.3 0.4 0.6
C 1.7 0.5 1.3
O 1.8 1.6 2.1
N -0.5 1.3 0.8
C -1.8 1.3 0.1
C -2.3 -0.2 0.0
C -1.2 -1.1 -0.5
H 2.1 -0.1 -1.6
H 1.1 -1.2 -2.6
H 2.6 -1.8 -1.8
H 1.8 -0.4 1.9
H 2.5 0.5 0.6
H 0.9 2.1 2.0
H -2.6 -0.5 1.0
H -2.5 1.9 0.6
H -1.6 1.7 -0.9
H -3.2 -0.2 -0.6
H -1.5 -2.0 -1.0

Changing bonds at start, saddle and product (Å; atoms numbered as listed): N7–H17 1.01, 1.39, 2.84; C9–H17 2.90, 1.48, 1.10


C=N[C@@H](C)N[C@@](N)(S)CC → C=N[C@@H](C)[NH2+][C@@](N)([S-])CC ([1,3] hydrogen shift)

25
reactant, positions in Å
C 0.3 2.7 1.0
N 0.6 2.0 -0.0
C -0.4 1.1 -0.6
C -1.1 1.8 -1.7
N 0.3 -0.1 -1.1
C 0.3 -1.4 -0.4
N -1.0 -1.8 -0.3
S 1.4 -2.5 -1.5
C 1.0 -1.4 1.0
C 0.3 -0.7 2.1
H 0.9 3.4 1.4
H -0.7 2.5 1.5
H -1.1 0.7 0.2
H -1.7 2.6 -1.3
H -0.5 2.1 -2.5
H -1.9 1.1 -2.1
H 1.3 0.2 -1.4
H -1.1 -2.7 0.2
H -1.5 -1.8 -1.2
H 0.8 -2.2 -2.6
H 2.0 -1.0 0.8
H 1.2 -2.5 1.2
H -0.7 -1.1 2.2
H 0.3 0.3 2.0
H 0.8 -1.0 3.1

25
transition state, 26 kcal/mol above the reactant
C -0.2 2.8 0.8
N 0.3 2.1 -0.1
C -0.4 1.0 -0.7
C -1.1 1.5 -2.0
N 0.5 -0.1 -1.0
C 0.3 -1.5 -0.3
N -1.1 -1.7 0.0
S 0.9 -2.4 -1.7
C 1.2 -1.6 1.0
C 0.7 -0.7 2.1
H 0.3 3.6 1.2
H -1.2 2.5 1.2
H -1.2 0.6 -0.0
H -1.8 2.3 -1.8
H -0.3 1.8 -2.7
H -1.6 0.6 -2.5
H 1.4 0.2 -0.8
H -1.2 -2.2 0.8
H -1.5 -2.2 -0.8
H 0.7 -0.9 -2.0
H 2.2 -1.4 0.7
H 1.2 -2.6 1.2
H -0.3 -1.0 2.5
H 0.8 0.3 1.9
H 1.4 -0.9 3.0

25
product, +14 kcal/mol relative to the reactant
C 0.0 2.9 0.8
N 0.5 2.2 -0.2
C -0.3 1.0 -0.6
C -1.3 1.4 -1.7
N 0.6 -0.0 -1.0
C 0.4 -1.5 -0.5
N -1.0 -1.7 -0.4
S 1.2 -2.5 -1.7
C 1.1 -1.7 0.9
C 0.6 -0.8 2.0
H 0.6 3.8 1.0
H -0.9 2.7 1.3
H -0.9 0.7 0.3
H -2.0 2.1 -1.4
H -0.7 1.8 -2.6
H -1.8 0.5 -2.0
H 1.6 0.2 -0.7
H -1.3 -2.1 0.5
H -1.3 -2.3 -1.1
H 0.6 -0.2 -2.0
H 2.2 -1.5 0.7
H 1.0 -2.7 1.2
H -0.5 -0.9 2.2
H 0.8 0.3 1.8
H 1.1 -1.0 3.0

Bond lengths, start to saddle to product (Å; atoms in order): S8–H20 1.34, 1.64, 2.38; N5–H20 2.56, 1.32, 1.02